Substituent effects on [R]C1CO1 with chloride, computed (gas phase, electronic energies; relative to the pair in contact; lowest routes found)

R = methyl: CC1CO1.[Cl-] → CC(Cl)C[O-]

R,barrier / eV,reaction energy / eV
methyl,0.96 ± 0.02,+0.71 ± 0.02
aminomethyl,0.99 ± 0.02,+0.61 ± 0.02
chloromethyl,1.02 ± 0.02,+0.61 ± 0.02
4-aminophenyl,1.04 ± 0.03,+0.84 ± 0.03
isopropenyl,1.05 ± 0.02,+0.79 ± 0.02
2-oxopropyl,1.12 ± 0.02,+0.71 ± 0.02
methylsulfinyl,1.16 ± 0.02,+0.66 ± 0.02